Calculated reaction path (electronic energies, gas phase; machine-learned potential, ±2 kJ/mol)

C1CN2CON1CO2 → OCN1CCN=CO1

Reactant (Å):
C 1.152 -0.196 -0.813
C 0.015 -1.231 -0.765
N -1.075 -0.699 0.056
C -0.611 -0.482 1.399
O 0.662 0.199 1.426
N 0.868 0.860 0.161
C -0.357 1.526 -0.180
O -1.409 0.588 -0.499
H 2.116 -0.629 -0.564
H 1.226 0.288 -1.787
H 0.334 -2.161 -0.294
H -0.385 -1.459 -1.748
H -0.467 -1.445 1.885
H -1.360 0.108 1.925
H -0.197 2.137 -1.067
H -0.655 2.145 0.665

Transition state (Å), 219 kJ/mol above it:
C 1.081 -0.298 -0.773
C -0.011 -1.380 -0.744
N -0.900 -1.378 0.387
C -0.593 -0.525 1.482
O 0.608 0.241 1.422
N 0.810 0.810 0.130
C -0.303 1.652 -0.247
O -1.367 1.090 -0.886
H 2.042 -0.706 -0.469
H 1.188 0.109 -1.779
H 0.443 -2.376 -0.786
H -0.651 -1.307 -1.624
H -0.488 -1.130 2.386
H -1.456 0.138 1.630
H 0.070 2.399 -0.971
H -0.617 2.213 0.642

Product (Å), at -159 kJ/mol:
C 1.090 -0.373 -0.625
C -0.006 -1.419 -0.714
N -0.491 -1.786 0.608
C -0.293 -0.967 1.545
O 0.312 0.258 1.537
N 0.764 0.741 0.258
C -0.216 1.685 -0.211
O -1.492 1.174 -0.538
H 2.003 -0.825 -0.235
H 1.319 0.063 -1.597
H 0.372 -2.322 -1.194
H -0.846 -1.052 -1.301
H -0.589 -1.188 2.564
H -1.963 0.992 0.279
H 0.189 2.110 -1.126
H -0.294 2.460 0.550

Bond lengths, start to saddle to product (Å; atoms in order): N3-O8 1.44, 2.82, 3.33; C4-H14 1.09, 1.10, 2.87; O8-H14 2.47, 2.69, 0.96


NC1ON1C(=O)Cl → [NH2+]=CO/N=C(\[O-])Cl (ring opening)

Reactant (Å):
N 0.209 1.284 -0.653
C 0.777 0.019 -0.629
O 0.064 -0.983 -1.254
N 0.319 -1.104 0.212
C -0.866 -0.829 0.920
O -1.985 -0.825 0.538
Cl -0.407 -0.510 2.588
H 0.691 1.965 -0.091
H -0.791 1.296 -0.520
H 1.854 0.018 -0.751

Transition state (Å), 36 kJ/mol above it:
N -0.045 1.190 -0.823
C 0.766 0.191 -0.969
O 0.335 -1.030 -0.884
N 0.480 -1.279 0.661
C -0.644 -0.804 1.191
O -1.596 -0.174 0.752
Cl -0.576 -1.223 2.916
H 0.300 2.135 -0.848
H -0.966 0.938 -0.419
H 1.808 0.385 -1.214

Product (Å), at -9 kJ/mol:
N 0.294 1.281 -0.429
C 0.754 0.235 -1.060
O 0.718 -0.968 -0.661
N 0.427 -1.313 0.779
C -0.790 -0.895 1.094
O -1.628 -0.222 0.509
Cl -1.092 -1.452 2.757
H 0.374 2.177 -0.877
H -0.441 1.120 0.264
H 1.247 0.367 -2.015

Changing bonds at start, saddle and product (Å; atoms numbered as listed): C2-N4 1.48, 2.21, 2.43